Lowest calculated barriers found (gas phase, electronic energies; products apart; closed-shell steps only; from a machine-learned potential, ±3 kJ/mol)

Reactions of CCONC(C)SCC
  CCO.CCSC(C)=N   barrier 256 kJ/mol, ΔE -113 kJ/mol  (loss of ethanol)